Computed reactions, easiest found (gas phase, electronic energies; reactants and products apart; from a machine-learned potential, ±0.8 kcal/mol)

reaction, barrier, reaction energy (kcal/mol)
CBC.O=C1C=C(O)C(=O)N1>>CB(C)[C@H]1C(=O)NC(=O)[C@@H]1O  5.0  -27.8
CBC.O=C1C=C(O)C(=O)N1>>CB(C)OC1NC(=O)C=C1O  6.2  -39.5
CBC.O=C1C=C(O)C(=O)N1>>C.CBN1C(=O)C=C(O)C1=O  25.0  -27.2
CBC.O=C1C=C(O)C(=O)N1>>CB(C)OC1=CC(O)C(=O)N1  55.6  -31.6
CBC.O=C1C=C(O)C(=O)N1>>C[BH-](C)[N+]1=C(O)C(O)=CC1=O  59.0  -1.3
CBC.O=C1C=C(O)C(=O)N1>>CB(C)OC1=C(O)CC(=O)N1  62.5  -30.9